Computed reactant, transition state and product (gas phase, no zero-point energy; machine-learned potential, ±0.6 kcal/mol)

C=C=N[C@@]12C[C@@H]1NCO2 → C=C/N=C1/CC=NCO1

Reactant (Å):
C -1.47 1.71 -2.61
C -0.75 0.79 -2.03
N -0.03 -0.11 -1.59
C 0.03 -0.41 -0.22
C 0.32 -1.82 0.22
C 1.32 -0.73 0.49
N 1.26 -0.07 1.78
C -0.15 0.23 1.94
O -0.73 0.39 0.64
H -2.46 1.49 -2.95
H -1.08 2.71 -2.72
H 0.58 -2.51 -0.57
H -0.26 -2.24 1.04
H 2.28 -0.75 -0.01
H 1.77 0.80 1.69
H -0.30 1.15 2.50
H -0.64 -0.59 2.45

Transition state (Å), 41.3 kcal/mol above it:
C 0.09 2.27 -1.70
C -0.06 1.02 -1.27
N -0.93 0.04 -1.11
C -1.12 -0.35 0.14
C -0.90 -1.77 0.51
C 0.55 -1.59 0.07
N 1.28 -0.51 0.35
C 0.71 0.25 1.43
O -0.72 0.47 1.15
H -0.77 2.88 -1.92
H 1.07 2.69 -1.81
H -1.09 -1.96 1.56
H -1.37 -2.51 -0.13
H 0.80 -2.07 -0.87
H 1.15 0.24 -0.58
H 1.17 1.22 1.51
H 0.79 -0.31 2.36

Product (Å), at -34.5 kcal/mol:
C -1.46 2.39 -2.13
C -0.72 1.78 -1.21
N -0.92 0.42 -0.93
C -0.19 -0.15 -0.06
C -0.36 -1.60 0.28
C 0.95 -2.22 0.65
N 1.85 -1.59 1.29
C 1.52 -0.23 1.61
O 0.81 0.50 0.60
H -2.22 1.85 -2.67
H -1.32 3.44 -2.34
H -1.03 -1.67 1.15
H -0.86 -2.09 -0.55
H 1.14 -3.26 0.39
H 0.04 2.32 -0.66
H 2.44 0.34 1.74
H 0.95 -0.21 2.54

Changing bonds at start, saddle and product (Å; atoms numbered as listed): C4–C6 1.50, 2.08, 2.46; N7–H15 1.01, 1.20, 4.72; C2–H15 4.49, 1.59, 1.08